Computed barriers and reaction energies (gas phase, no zero-point energy; reactants and products apart; closed-shell steps only)

CC(Cl)[C:4]#C[CH2:3][NH:2][CH3:1] → CC(Cl)[CH:4]=C=[CH2:3].[CH2:1]=[NH:2] (fragmentation): broken C1–H5, N2–C3; formed C4–H5; activation energy 45.6 ± 0.6 kcal/mol, ΔE +14.2 ± 0.6 kcal/mol

CNCC#C[CH:1]([CH3:2])[Cl:3] → CNCC#C[CH:1]=[CH2:2].[ClH:3] (loss of hydrogen chloride): broken C1–Cl3, C2–H4; formed Cl3–H4; activation energy 55.6 ± 0.6 kcal/mol, ΔE +16.3 ± 0.6 kcal/mol

CC(Cl)C#[C:3][CH2:2][NH:1]C → CC(Cl)C#[CH:3].C[N:1]=[CH2:2] (fragmentation): broken N1–H4, C2–C3; formed C3–H4; activation energy 66.2 ± 0.6 kcal/mol, ΔE +22.1 ± 0.6 kcal/mol

CC(Cl)[C:3]#[C:2]C[NH:1]C → CC(Cl)/[CH:3]=[C:2]1\C[N:1]1C (rearrangement): broken N1–H4; formed N1–C2, C3–H4; activation energy 82.8 ± 2.1 kcal/mol, ΔE +2.8 ± 0.6 kcal/mol

C=CC[CH:1]([NH2:2])[NH2:3] → C=CC[CH:1]=[NH:3].[NH3:2] (loss of ammonia): broken C1–N2, N3–H4; formed N2–H4; activation energy 56.6 ± 0.4 kcal/mol, ΔE +13.4 ± 0.4 kcal/mol

C=C[CH2:1][CH:2](N)[NH2:3] → C=C[CH3:1].N[CH:2]=[NH:3] (loss of propene): broken C1–C2, N3–H4; formed C1–H4; activation energy 67.2 ± 0.5 kcal/mol, ΔE +9.1 ± 0.4 kcal/mol

C[C@]1(CCN)CS[O:1][C@:2]1(C)[OH:3] → CC(CCN)(CS[OH:1])[C:2](C)=[O:3] (rearrangement): broken O1–C2, O3–H4; formed O1–H4; activation energy 39.1 ± 0.8 kcal/mol, ΔE 0.0 ± 0.8 kcal/mol

C=[C:1]1C2=CC(C)=C(C)[CH:2]21 → C=[C:1]=C1C=C(C)C(C)=[CH:2]1 (ring opening): broken C1–C2; activation energy 0.5 ± 0.4 kcal/mol, ΔE -39.1 ± 0.4 kcal/mol

CC(C)C1=C(S)[CH2:1][CH2:2]1 → CC(C)C(C(S)=[CH2:1])=[CH2:2] (ring opening): broken C1–C2; activation energy 35.2 ± 0.6 kcal/mol, ΔE -2.7 ± 0.6 kcal/mol

CC(C)[C:1]1=C([SH:2])CC1 → CC(C)[CH:1]1CCC1=[S:2] (rearrangement): broken S2–H3; formed C1–H3; activation energy 47.5 ± 0.6 kcal/mol, ΔE -4.3 ± 0.6 kcal/mol

C[CH:1](C1=C([SH:3])CC1)[CH3:2] → C/[CH:1]=C1\CCC1=[S:3].[CH4:2] (loss of methane): broken C1–C2, S3–H4; formed C2–H4; activation energy 66.9 ± 0.6 kcal/mol, ΔE +12.8 ± 0.6 kcal/mol

CC(O)([C:1]#[C:2]O)[C:3]1=C([CH2:4]O)C1 → C[C@@]1(O)/[C:1](=[CH:2]\O)[C@@:3]12C/C2=[CH:4]/O (rearrangement): broken C4–H5; formed C1–C3, C2–H5; activation energy 36.8 ± 0.5 kcal/mol, ΔE -16.4 ± 0.4 kcal/mol

CC(O)(C1=C(CO)C1)[C:1]#C[OH:2] → CC(O)(C1=C(CO)C1)[CH:1]=C=[O:2] (rearrangement): broken O2–H3; formed C1–H3; activation energy 65.1 ± 0.5 kcal/mol, ΔE -29.4 ± 0.4 kcal/mol

C[C:1](C1=C(CO)C1)([OH:2])[C:3]#CO → C[C:1](C1=C(CO)C1)=[O:2].OC#[CH:3] (fragmentation): broken C1–C3, O2–H4; formed C3–H4; activation energy 73.6 ± 0.4 kcal/mol, ΔE +10.9 ± 0.4 kcal/mol

CC(C1=C(CO)C1)([OH:1])[C:2]#[C:3]O → CC1(C2=C(CO)C2)[O:1]/[C:2]1=[CH:3]/O (rearrangement): broken O1–H4; formed O1–C2, C3–H4; activation energy 81.5 ± 0.5 kcal/mol, ΔE -1.5 ± 0.5 kcal/mol

C[C:1](C#CO)([OH:2])[C:3]1=C(CO)C1 → C[C:1](C#CO)=[O:2].OCC1=[CH:3]C1 (fragmentation): broken C1–C3, O2–H4; formed C3–H4; activation energy 81.6 ± 0.6 kcal/mol, ΔE +12.8 ± 0.4 kcal/mol

C1[C@H]2[C@@H]([CH:2]=[NH:1])N12.C=[C:3]=C[NH:4]CN → C=[C:3](/C=[N:4]\CN)[C@H:2]([C@@H]1[C@@H]2CN21)[NH2:1] (addition): broken N4–H5; formed N1–H5, C2–C3; activation energy 25.4 ± 0.8 kcal/mol, ΔE -31.4 ± 0.8 kcal/mol

C[C@H]1NC=C(F)[C@:1]1([OH:2])[SH:3] → CC1NC=C(F)[C:1]1=[S:3].[OH2:2] (loss of water): broken C1–O2, S3–H4; formed O2–H4; activation energy 37.0 ± 0.7 kcal/mol, ΔE -1.9 ± 0.6 kcal/mol

C[C@H]1N[CH:1]=[C:2](F)[C@]1(O)[SH:3] → C[C@H]1N[C@H:1]2[C@@H:2](F)[C@]1(O)[S:3]2 (rearrangement): broken S3–H4; formed C1–S3, C2–H4; activation energy 38.9 ± 0.7 kcal/mol, ΔE -0.1 ± 0.6 kcal/mol

C[C@H:1]1NC=C(F)[C@:2]1(O)[SH:3] → C[CH2:1]N/C=C(/F)[C:2](O)=[S:3] (rearrangement): broken C1–C2, S3–H4; formed C1–H4; activation energy 70.2 ± 0.6 kcal/mol, ΔE -8.4 ± 0.7 kcal/mol